Computed reactions and their energies (gas phase, no zero-point energy; reactants and products apart; closed-shell steps only; ±3 kJ/mol)

product, reaction energy (kJ/mol)

From C[Se](=O)CCCl
C[Se]OCCCl	-53
C[Se+](O)[CH-]CCl	73
[CH2-][Se+](O)CCCl	81
C=C.C[Se](=O)Cl	53

* * *

From C[C@@]1(N)CCCC[C@@]1(C)P
C=C1CCCCC1(C)P.N	60
CC(=P)CCCCC(C)N	76
C.CC1(P)CCCCC1=N	47
C.CC1(N)CCCCC1=P	67
CCCCC(C)(P)C(C)=N	52
CC(=N)CCCCC(C)P	54

* * *

From CC=C=CSC.O[C@@H]1S[C@]1(F)Cl
CSC=C=CC[C@@H](O)[C@](F)(S)Cl	-98

* * *

From CCC1([SiH3])CC=CCS1
C=CC=C.CCC([SiH3])=S	159
C=C[C@@H]1C[C@]([SiH3])(CC)S1	56
CC/C([SiH3])=C\C=C/CS	57
C=C/C=C\C([SiH3])(S)CC	77
CCC1CC=CCS[SiH2]1	-87

* * *

From CC1=N[C]CO1.NC1(S)C=N1
CC1=N[C@@H](S[C@]2(N)C=N2)CO1	-309
CC1=N[C@@H](N[C@@]2(S)C=N2)CO1	-298

* * *

From C=C1CCC1O.C[C@@H]1O[C@H]1N
C[C@@H]1O[C@H]1NC[C@@H]1CC[C@H]1O	-76